Isomers, calculated energies in kJ/mol (gas phase, electronic energies; best shapes found; machine-learned potential, ±3 kJ/mol)

| isomer | energy |
|---|---|
| CN/C(O)=C\C=O | 0 |
| C[C@@]1(O)N[C@@H]1C=O | 83 |
| C/C(=C/C=O)NO | 161 |
| CC1(O)C=CON1 | 176 |

---

| isomer | energy |
|---|---|
| C=N[Si@@H](C)[C@@H]([SiH3])/C(CC)=N/O | 0 |
| C=N[C@@H](C)/C(=N\O)[C@H]([SiH3])[SiH2]C | 93 |
| C=NC(C)/C(=C/[SiH2]C)N(O)[SiH3] | 124 |
| C[SiH2][C@@H]([SiH3])[C@]1(N=O)CN[C@H]1C | 194 |

---

| isomer | energy |
|---|---|
| CC1=CCN(C(F)=S)P1C | 0 |
| CC1=CP(C)CN1C(F)=S | 36 |
| CP1[C@H](CN=C=S)[C@]1(C)F | 102 |
| C/C(=N\C(F)=S)C1CP1C | 105 |
| C=CP(C)/C(C)=N\C(F)=S | 135 |
| CP1[C@@H]2CN(C(F)=S)[C@@]21C | 148 |
| C=PC1(C)CCN1C(F)=S | 164 |
| CPC1(C)C=CN1C(F)=S | 176 |
| C=C1C(C/N=C(/F)S)P1C | 205 |
| C=C1C(C/N=C(\F)S)P1C | 205 |

---

| isomer | energy |
|---|---|
| C=C(C)C(=O)N(C)N | 0 |
| C=C[C-](OC)[N+](C)=N | 198 |
| C=C=C(OC)N(C)N | 213 |